Isomers by computed energy, kcal/mol (gas phase, electronic energies; best shapes found; from a machine-learned potential, ±0.7 kcal/mol)

isomer,energy
C[SiH2]C1=CNCC1,0
C[SiH2]C1C=CCN1,11
C[SiH2]C1[C]NCC1,29
C=[NH+][CH-]C(=C)[SiH2]C,43
C[SiH2]C1=C[NH2+]C[CH-]1,53

---

isomer,energy
C/C(=C\O)C1=C(O)CC1Cl,0
C/C(CO)=C1/C(O)=CC1Cl,3
C[C@@]1(C2=C(O)C[C@@H]2Cl)CO1,13
CC(=C=C(O)/C=C/Cl)CO,17

---

isomer,energy
NC/C(CCl)=N/N,0
N=NC(CN)CCl,7
N/C=C(\CCl)NN,9

---

isomer,energy
C=CC(=C=C(C)N=O)CO,0
C/C=C/C(=C=CN=O)CO,3
C/C=C\C(=C=CN=O)CO,4
O=NC=C=C(CO)C1CC1,11
CC/C=C(\C#CN=O)CO,13
CC/C=C1\C(=C=NO)C1O,19
CCCC1(C#CN=O)CO1,28

---

isomer,energy
CC1(C)CC(Br)CCC1=S,0
CC1(C)C(=S)CCC1CBr,3
CC1(C)C(S)=CCC1CBr,7
C=C(C)C(CBr)CCC=S,28

---

isomer,energy
C/C=C\C(=N)C(C)C(C)=O,0
C/C=C(\C)OC(C#N)CC,7
CC(=O)[C@H](C)[C@@H](C)C=C=N,9
C/C=C(/C=N)O/C(C)=C/C,19
C=C/C(N)=C/O/C(C)=C/C,20
C/C=C(\C)O[C@@H]1C(=N)[C@@H]1C,44